Computed reactions and their energies (electronic energies, gas phase; reactants and products apart)

{"reactant": "S=NC1=C=NCCON1", "reactions_kcal_mol": [{"product": "[SH+]=NC1=C=NCCO[N-]1", "reaction_energy": 6.6, "error": 2.1, "type": "[1,4] hydrogen shift"}]}

* * *

{"reactant": "CNC[C@]1(Br)[C@H]2C[C@]21N", "reactions_kcal_mol": [{"product": "CNCC1=CCC1(N)Br", "reaction_energy": -17.8, "error": 0.6}, {"product": "C=C(N)/C=C(/Br)CNC", "reaction_energy": -26.0, "error": 0.6}, {"product": "CNC[C@H](Br)[C@H]1CC1=N", "reaction_energy": -6.2, "error": 0.6}, {"product": "CNC[C@@]1(Br)C(=N)[C@@H]1C", "reaction_energy": -5.6, "error": 0.6}]}

* * *

{"reactant": "C=C(NC)ON.C[Si](C)(C)C#N", "reactions_kcal_mol": [{"product": "C/N=C(\\CC(=N)[Si](C)(C)C)ON", "reaction_energy": -3.9, "error": 0.8, "type": "addition"}, {"product": "C=C(NC)ONC(=N)[Si](C)(C)C", "reaction_energy": 0.7, "error": 0.8, "type": "addition"}, {"product": "C=C(ON)N(C)C(=N)[Si](C)(C)C", "reaction_energy": 2.7, "error": 0.8, "type": "addition"}]}

* * *

{"reactant": "C/C=C\\C(N)COC=O", "reactions_kcal_mol": [{"product": "C/C=C\\[C@H]1CO[C@H](O)N1", "reaction_energy": 5.5, "error": 0.6}, {"product": "C/C=C\\C1CN1.O=CO", "reaction_energy": 25.6, "error": 0.6, "type": "loss of formic acid"}, {"product": "C=C(N)/C=C\\C.O=CO", "reaction_energy": 8.4, "error": 0.7, "type": "loss of formic acid"}, {"product": "CC1C=C(N)COCO1", "reaction_energy": 10.2, "error": 0.6}, {"product": "CC[C@H]1N[C@@H]1COC=O", "reaction_energy": 8.3, "error": 0.6}]}